Calculated barriers (electronic energies, gas phase; relative to separate molecules; closed-shell steps only; from a machine-learned potential)

CN(C)CC#N.[SiH4]
→ CN(C)C/C=N/[SiH3]: activation energy 51 ± 1 kcal/mol  (addition)
→ CN(C)CC(=N)[SiH3]: activation energy 66 ± 1 kcal/mol  (addition)
→ CNC.N#CC[SiH3]: activation energy 76 ± 1 kcal/mol
→ CN(C)C([SiH3])C#N.[H][H]: activation energy 79 ± 1 kcal/mol
→ C.CN([SiH3])CC#N: activation energy 82 ± 1 kcal/mol
→ CN(C[SiH3])CC#N.[H][H]: activation energy 84 ± 1 kcal/mol
C=CC(N)N(F)NN=C
→ C=CC(N)/N=N/N=C.F: activation energy 8 ± 1 kcal/mol  (loss of hydrogen fluoride)
→ C=CC(N)/N=[NH+]/[N-]CF: activation energy 23 ± 1 kcal/mol  ([1,4] shift of a group)
→ C=C/C(N)=N\F.CN=N: activation energy 61 ± 1 kcal/mol
CCON(CC)[C@H]1O[C@@H]1C
→ C/C=N/[C@H]1O[C@@H]1C.CCO: activation energy 57 ± 1 kcal/mol  (loss of ethanol)
→ C=CC(O)N(CC)OCC: activation energy 63 ± 1 kcal/mol
→ CCON(CC)C(=O)CC: activation energy 64 ± 2 kcal/mol
C=C=C(C)N(C)C(=C)C=C
→ C=C[C@]12CC(=C)[C@@]1(C)N2C: activation energy 35 ± 1 kcal/mol
→ C=C[C-]1CC(=C)C(C)=[N+]1C: activation energy 39 ± 1 kcal/mol  (ring closure (ring of 5))
N#CC[SiH3]
→ C=C=N[SiH3]: activation energy 57 ± 1 kcal/mol  ([1,3] shift of a group)
→ N=C1C[SiH2]1: activation energy 76 ± 1 kcal/mol
→ N=C=C[SiH3]: activation energy 88 ± 1 kcal/mol
→ [C-]#[N+][SiH2]C: activation energy 97 ± 1 kcal/mol
CN(C)CC#N.NO
→ CN(C)CC(=N)ON: activation energy 53 ± 1 kcal/mol  (addition)
→ CN(C)CC(=N)NO: activation energy 54 ± 1 kcal/mol  (addition)
CSC1=NC(C)(C)NCC1
→ CSC(=N)CCN=C(C)C: activation energy 65 ± 1 kcal/mol
→ CSC(CC=N)N=C(C)C: activation energy 78 ± 1 kcal/mol
→ C=NC(C)(C)NC(=C)SC: activation energy 79 ± 1 kcal/mol
→ C.CSC1=NC(C)=NCC1: activation energy 93 ± 2 kcal/mol  (loss of methane)
CO.COCCC#N
→ COCCC(=N)OC: activation energy 52 ± 1 kcal/mol  (addition)
→ C/N=C(\O)CCOC: activation energy 82 ± 1 kcal/mol
→ COCC/C=N/OC: activation energy 85 ± 1 kcal/mol  (addition)
→ COCCC(=N)CO: activation energy 95 ± 1 kcal/mol  (addition)